Computed reactions, easiest found (electronic energies, gas phase; reactants and products apart; from a machine-learned potential)

reaction, reaction energy, barrier (kcal/mol)
C1COCN=N1.NNC1=C(F)C1>>NN[C@@]1(N2CCOC=N2)C[C@H]1F  -65.7 ± 0.8  19.7 ± 0.9
CC(F)C1=C(Br)CO1>>C=C(Br)C(=O)C(C)F  -25.7 ± 0.6  27.6 ± 0.6
CC(F)C1=C(Br)CO1>>C=CC1=C(Br)CO1.F  9.8 ± 0.6  59.6 ± 0.6
CC(F)C1=C(Br)CO1>>C[C@@H](F)C1=[O+][CH-][C@H]1Br  44.4 ± 2.1  67.9 ± 0.6
CC(F)C1=C(Br)CO1>>CC(F)=C=C(Br)CO  -1.1 ± 0.6  83.0 ± 0.6